[2+2] cycloaddition: 6 computed examples (gas phase, no zero-point energy; relative to separate molecules; machine-learned potential)

(barrier; eV)
CN=C=CON.NC1(Br)C=CC1 | C/N=C1\[C@H](ON)[C@H]2C[C@](N)(Br)[C@@H]12 | 1.31 ± 0.04
BO.S=C=S | S=C1[OH+][BH2-]S1 | 1.46 ± 0.02
C=CO.S=C=S | OC1CC(=S)S1 | 1.72 ± 0.02
C=CC(=C)C.S=C=S | C=CC1(C)CC(=S)S1 | 1.76 ± 0.09
S=C=S.c1ccoc1 | S=C1S[C@H]2C=CO[C@@H]12 | 1.91 ± 0.03
O=CO.S=C=S | OC1OC(=S)S1 | 2.07 ± 0.02